Loss of fluoromethane, calculated (electronic energies, gas phase; products apart, ions in contact; closed-shell steps only; machine-learned potential)

barrier, reaction energy in kcal/mol
[OH+]=CCF>>C#[O+].CF  94.6 ± 0.3  12.2 ± 0.3
CC(C)(S)C(C)(C)CF>>C=C(C)C(C)(C)S.CF  90.5 ± 2.1  23.5 ± 0.6
CCC(CF)OCF>>CCC(=O)CF.CF  89.9 ± 0.6  10.2 ± 0.6
COC(F)(Cl)[SiH2]C>>CF.C[SiH2]C(=O)Cl  71.8 ± 0.5  3.3 ± 0.5
CN(CBr)C(=O)F>>CF.O=C=NCBr  94.0 ± 0.5  27.6 ± 0.5
C/N=C(\OCF)[Si](C)(C)O>>C=NC(=O)[Si](C)(C)O.CF  78.3 ± 0.7  18.6 ± 0.7
CCC(CF)OCF>>C/C=C/OCF.CF  93.1 ± 2.1  26.8 ± 0.6
CC(=[OH+])CF>>CC#[O+].CF  93.9 ± 0.3  6.8 ± 0.4